Computed reactions and their energies (gas phase, no zero-point energy; products apart; closed-shell steps only; ±0.8 kcal/mol)

Reactant: CSCOC1(C)CCCCC1
Product: CC1=CCCCC1.CSCO
Reaction energy: +12.1 kcal/mol